[R]NC(=O)NC(=O)OC: calculated barriers for 5 substituents R (electronic energies, gas phase; products apart; closed-shell steps only; lowest routes found; ±0.7 kcal/mol)

R = fluoromethyl: COC(=O)NC(=O)NCF → COC(N)=O.O=C=NCF

| R | barrier (kcal/mol) | reaction energy (kcal/mol) |
|---|---|---|
| fluoromethyl | 54.3 | +17.0 |
| acetoxy | 57.3 | +27.8 |
| methoxycarbonyl | 60.4 | +23.2 |
| vinyl | 60.6 | +23.7 |
| amino | 62.7 | +31.6 |